Addition, calculated (gas phase, no zero-point energy; relative to the pair in contact; ±0.6 kcal/mol)

(barrier, reaction energy; kcal/mol)
- C=CCC#N.C=C[O-] → N#CC[CH-]CCC=O: 21.6, 16.9
- C#CCC#N.CC#[O+] → C#CC=C=NC(C)=[OH+]: 40.9, 12.8
- N#CCCl.[C-]#N → N#C/N=[C-]\CCl: 42.6, 30.1
- C=C[O-].CC#CC#N → C=CO/C(C)=[C-]\C#N: 10.2, -7.8